Lowest calculated barriers found (gas phase, electronic energies; reactants and products apart; from a machine-learned potential, ±0.04 eV)

CC(=O)OC(=O)CC(F)F.Cl

| product | barrier (eV) | reaction energy (eV) |
|---|---|---|
| CC(=O)O.O=C(Cl)CC(F)F | 0.54 | -0.08 |
| CC(=O)OC(O)(Cl)CC(F)F | 1.18 | -0.25 |

* * *

CC(=O)OC(C)=O.Cl

| product | barrier (eV) | reaction energy (eV) |
|---|---|---|
| CC(=O)Cl.CC(=O)O | 1.09 | -0.13 |

* * *

CC(=O)OC(=O)Cc1cccs1.Cl

| product | barrier (eV) | reaction energy (eV) |
|---|---|---|
| CC(=O)OC(O)(Cl)Cc1cccs1 | 0.92 | -0.30 |
| CC(O)(Cl)OC(=O)Cc1cccs1 | 1.23 | -0.25 |
| CC(=O)OC(=O)Cl.Cc1cccs1 | 3.11 | +0.34 |
| C.O=C(Cl)OC(=O)Cc1cccs1 | 3.20 | +0.34 |

* * *

C#N.CC(=O)OC(=O)CC(F)(F)F

| product | barrier (eV) | reaction energy (eV) |
|---|---|---|
| CC(=O)O/C(=C/C(F)(F)F)OC=N | 1.80 | +0.62 |
| C=C(OC=N)OC(=O)CC(F)(F)F | 1.91 | +0.64 |

* * *

C#N.CC(=O)OC(=O)CP(C)C

| product | barrier (eV) | reaction energy (eV) |
|---|---|---|
| C=C(OC=N)OC(=O)CP(C)C | 1.97 | +0.67 |
| CC(=O)OC1(O)C=NCP(C)C1 | 3.91 | -0.23 |

* * *

C#N.CC(=O)OC(C)=O

| product | barrier (eV) | reaction energy (eV) |
|---|---|---|
| C=C(OC=N)OC(C)=O | 1.92 | +0.61 |
| C=NOC(=C)OC(C)=O | 3.02 | +2.11 |